Calculated barriers (gas phase, electronic energies; ±0.6 kcal/mol)

OC(CF)OC(=[O:1])[S:2][SiH3:3] → OC(CF)OC([O:1][SiH3:3])=[S:2] ([1,3] shift of a group): broken S2-Si3; formed O1-Si3; barrier 19.0 kcal/mol

FC[CH:3]([O:2]C(S[SiH3])=[O:1])[OH:4] → FC[CH:3]=[O:4].[SiH3]SC([OH:1])=[O:2] (fragmentation): broken O2-C3, O4-H5; formed O1-H5; barrier 22.1 kcal/mol

O[CH:3]([O:2]C(S[SiH3])=[O:1])[CH2:4]F → O/[CH:3]=[CH:4]\F.[SiH3]SC([OH:1])=[O:2] (fragmentation): broken O2-C3, C4-H5; formed O1-H5; barrier 48.0 kcal/mol

O=C(O[CH:1](O)[CH2:2][F:3])S[SiH3] → O=C(O[C:1](O)=[CH2:2])S[SiH3].[FH:3] (loss of hydrogen fluoride): broken C1-H4, C2-F3; formed F3-H4; barrier 71.2 kcal/mol

---

CCC1=C[NH:1][CH:2]([OH:3])CC1 → CC/C(=C/[NH2:1])CC[CH:2]=[O:3] (rearrangement): broken N1-C2, O3-H4; formed N1-H4; barrier 42.6 kcal/mol

CC[C:1]1=C[NH:2][CH:3]([OH:4])CC1 → CC[CH:1](C=[NH:2])CC[CH:3]=[O:4] (rearrangement): broken N2-C3, O4-H5; formed C1-H5; barrier 43.5 kcal/mol

CCC1=C[NH:1][CH:2]([OH:3])CC1 → CCC1=C[N:1]=[CH:2]CC1.[OH2:3] (loss of water): broken N1-H4, C2-O3; formed O3-H4; barrier 54.9 kcal/mol

CC[C:1]1=[CH:2]NC([OH:3])CC1 → CC[C@@:1]12CC[C@@H](N[CH2:2]1)[O:3]2 (rearrangement): broken O3-H4; formed C1-O3, C2-H4; barrier 74.9 kcal/mol

CCC1=CN[CH:1]([OH:2])[CH2:3]C1 → CCC(=CN[CH:1]=[O:2])C[CH3:3] (rearrangement): broken C1-C3, O2-H4; formed C3-H4; barrier 87.0 kcal/mol